Calculated reactions (gas phase, no zero-point energy; reactants and products apart; closed-shell steps only)

C[CH2:3]/N=[C:4]1/NS1.S=C(Br)C[C:1]#[CH:2]>>C/[CH:3]=N\[C:4]1(/[CH:2]=[CH:1]/CC(=S)Br)NS1
broken C3–H5; formed C1–H5, C2–C4
barrier 1.47 ± 0.04 eV, ΔE -1.95 ± 0.04 eV


C[Si@H](N)[C@H:1]1[NH:2][C@H:3]1F>>C[SiH](N)[CH2:1]/[N:2]=[CH:3]/F
broken C1–C3, N2–H4; formed C1–H4
barrier 2.32 ± 0.02 eV, ΔE -0.59 ± 0.02 eV

C[Si@H](N)[C@H]1[NH:1][C@H:2]1[F:3]>>C[Si@H](N)[C@H]1[N:1]=[CH:2]1.[FH:3]
broken N1–H4, C2–F3; formed F3–H4
barrier 2.54 ± 0.02 eV, ΔE 1.02 ± 0.02 eV


COC(Br)C(C#CC(Br)=[CH2:1])=[NH:2]>>COC(Br)C1=C=C=C(Br)[CH2:1][NH:2]1
formed C1–N2
barrier 2.30 ± 0.03 eV, ΔE 1.69 ± 0.04 eV

CO[CH:3](Br)[C:2](=N)C#CC(Br)=[CH2:1]>>CO[CH:3](Br)[CH2:1]C(Br)=C=C=[C:2]=N
broken C2–C3; formed C1–C3
barrier 3.93 ± 0.09 eV, ΔE 0.46 ± 0.03 eV


FC(N=[O:2])=[CH2:1]>>FC1=N[O:2][CH2:1]1
formed C1–O2
barrier 1.67 ± 0.02 eV, ΔE 0.01 ± 0.02 eV

FC(=[CH2:1])[N:2]=[O:3]>>FC1=[CH:1][N:2]1[OH:3]
broken C1–H4; formed C1–N2, O3–H4
barrier 2.85 ± 0.09 eV, ΔE 1.90 ± 0.02 eV

O=N[C:2](=[CH2:1])[F:3]>>O=N[C:2]#[CH:1].[FH:3]
broken C1–H4, C2–F3; formed F3–H4
barrier 3.62 ± 0.02 eV, ΔE 1.66 ± 0.02 eV


C1NC([OH:3])=[N:4]S1.C=N[c:1]1c(C)no[cH:2]1>>C=N[C:1]1([N:4]2SCNC2=[O:3])C(C)=NO[CH2:2]1
broken O3–H5; formed C1–N4, C2–H5
barrier 1.51 ± 0.04 eV, ΔE -0.37 ± 0.04 eV


C[C@@H]1[C@H:1]2[O:2][P:3](C)[C@@H:4]12>>CC([CH:1]=[O:2])/[CH:4]=[P:3]/C
broken C1–C4, O2–P3
barrier 1.57 ± 0.02 eV, ΔE -0.26 ± 0.02 eV

CP1O[C@@H]2[C@@H:2]([CH3:1])[C@@H:3]21>>CP1OC([CH:2]=[CH2:1])[CH2:3]1
broken C1–H4, C2–C3; formed C3–H4
barrier 3.30 ± 0.02 eV, ΔE -0.47 ± 0.02 eV


C[C:3](C=[O:4])(CBr)[CH2:2][CH3:1]>>C/[C:3](=C\[OH:4])CBr.[CH2:1]=[CH2:2]
broken C1–H5, C2–C3; formed O4–H5
barrier 2.68 ± 0.02 eV, ΔE 1.45 ± 0.02 eV

CC[C:1](C)([CH:2]=O)[CH2:3][Br:4]>>CC[C:1](C)([CH2:3][CH:2]=O)[Br:4]
broken C1–C2, C3–Br4; formed C1–Br4, C2–C3
barrier 2.76 ± 0.03 eV, ΔE 0.01 ± 0.02 eV

CC[C:1](C=O)([CH3:2])[CH2:3][Br:4]>>CC[C:1](C=O)([CH2:3][CH3:2])[Br:4]
broken C1–C2, C3–Br4; formed C1–Br4, C2–C3
barrier 2.85 ± 0.02 eV, ΔE -0.01 ± 0.02 eV

C[CH2:1][C:2](C)(CBr)[CH:3]=O>>C/[CH:1]=[C:2](\C)CBr.O=[CH2:3]
broken C1–H4, C2–C3; formed C3–H4
barrier 3.17 ± 0.03 eV, ΔE 1.28 ± 0.02 eV

CC[C:1](C)([CH:2]=O)[CH2:3]Br>>CC/[C:1](C)=[CH:3]/Br.O=[CH2:2]
broken C1–C2, C3–H4; formed C2–H4
barrier 3.55 ± 0.03 eV, ΔE 1.36 ± 0.02 eV


CC[C@H](OC)[C@@H:1]([CH3:2])[F:3]>>CCC(OC)[CH:1]=[CH2:2].[FH:3]
broken C1–F3, C2–H4; formed F3–H4
barrier 2.71 ± 0.02 eV, ΔE 0.68 ± 0.02 eV

CC[C@H:1](OC)[C@@H:2](C)[F:3]>>CC/[C:1](OC)=[CH:2]/C.[FH:3]
broken C1–H4, C2–F3; formed F3–H4
barrier 2.73 ± 0.02 eV, ΔE 0.55 ± 0.02 eV

C[C@@H](F)[C@H:3]([CH2:2][CH3:1])[O:4]C>>C[C@@H](F)[C@H:3]([CH3:1])[CH2:2][O:4]C
broken C1–C2, C3–O4; formed C1–C3, C2–O4
barrier 4.71 ± 0.03 eV, ΔE 0.00 ± 0.02 eV

CC[C@@H]([C@H](F)[CH3:3])[O:1][CH3:2]>>CC[C@@H]([C@H](F)[CH2:3][CH3:2])[OH:1]
broken O1–C2, C3–H4; formed O1–H4, C2–C3
barrier 4.77 ± 0.09 eV, ΔE -0.51 ± 0.02 eV


FC1=[C:1](N=C=S)[NH:2]1>>FC(=[C:1]=NC#[S+])[NH-:2]
broken C1–N2
barrier 0.08 ± 0.02 eV, ΔE -0.87 ± 0.09 eV


CC[C:1](C)(CCSNC)[CH2:2][OH:3]>>CC[CH:1](C)CCSNC.[CH2:2]=[O:3]
broken C1–C2, O3–H4; formed C1–H4
barrier 3.98 ± 0.03 eV, ΔE 0.88 ± 0.03 eV


N#CCS[CH:2]=[O:3].OC12C[NH+]1[BH2-:1]2>>N#CCS[CH:2]([BH-:1]1[NH+]2CC21O)[OH:3]
broken B1–H4; formed B1–C2, H4–O3
barrier 2.83 ± 0.03 eV, ΔE -0.83 ± 0.03 eV


CCN(C#[CH:1])C(C(C)C)=[C:2]=O>>CC[N+]1=C(C(C)C)[C:2](=O)[CH:1]=[C-]1
formed C1–C2
barrier 1.26 ± 0.03 eV, ΔE -0.22 ± 0.03 eV

CC(C)C(=C=O)[N:2](C#[CH:1])[CH2:3][CH3:4]>>CC(C)C(=C=O)[N:2]=C=[CH2:1].[CH2:3]=[CH2:4]
broken N2–C3, C4–H5; formed C1–H5
barrier 2.07 ± 0.03 eV, ΔE 0.25 ± 0.03 eV

C#C[N:1](C(=C=O)C(C)C)[CH2:2][CH3:3]>>C#C[NH:1]C(=C=O)C(C)C.[CH2:2]=[CH2:3]
broken N1–C2, C3–H4; formed N1–H4
barrier 3.40 ± 0.03 eV, ΔE 1.01 ± 0.03 eV